Hydrogen shift, calculated reaction energy (electronic energies, gas phase; closed-shell steps only; ±2 kJ/mol)

reaction energy in kJ/mol
CC1OC(S)=CP1 → CC1[OH+]C(S)=C[P-]1: 230
C=C1NCN(CCC)C1(C)N → C=C1[N-]C[NH+](CCC)C1(C)N: 141
CC[C@@]1(C)NC[C@H](O)O1 → CCC1(C)[NH2+]C[C-](O)O1: 308
C1=CNC=NC1 → C1=C[NH2+]C=N[CH-]1: 203
C=C1NOC(=O)C1N → C=C1[NH2+]OC([O-])=C1N: 145
NC1CNC(=S)C1 → NC1C=C([S-])[NH2+]C1: 132
C[SiH2]C1=[O+][BH2-]C(C)(F)O1 → C[SiH2][C@@H]1OB[C@](C)(F)O1: -45
CC1=C(F)CN[SiH2]C1 → CC1=C(F)C[NH2+][SiH2][CH-]1: 208
FCC1CNCOC1 → FC[C-]1C[NH2+]COC1: 263
C[SiH2]C1=[O+][BH2-]C(C)(F)O1 → C[SiH2][C@@H]1OB[C@@](C)(F)O1: -46